Calculated reaction energies (electronic energies, gas phase; products apart; from a machine-learned potential, ±3 kJ/mol)

C=N[C@](C)(P)[C@](O)(F)CC
1. C=NC(C)(P)C(=O)CC.F; ΔE = 47 kJ/mol  (loss of hydrogen fluoride)
2. C=NC(C)P.CCC(=O)F; ΔE = 19 kJ/mol
3. C=NC(C)(P)C(=O)F.CC; ΔE = 38 kJ/mol  (loss of ethane)